Loss of carbon monoxide: 12 computed examples (gas phase, electronic energies; products apart, ions in contact; closed-shell steps only)

barrier, reaction energy in eV
CC[CH+]CC=O>>C[CH+]CC.[C-]#[O+]  0.74 ± 0.01  -0.35 ± 0.01
COCC(=N)SC=O>>COCC(N)=S.[C-]#[O+]  0.93 ± 0.03  -0.46 ± 0.02
C=C(O)/N=C(/N)C(C)C=O>>C/C=C(N)/N=C(\C)O.[C-]#[O+]  1.69 ± 0.03  -0.14 ± 0.03
C#CC(=N)CC=O>>C#CC(=C)N.[C-]#[O+]  1.73 ± 0.02  0.02 ± 0.02
N/C(=C/F)C(=O)F>>N/C(F)=C/F.[C-]#[O+]  3.30 ± 0.02  0.81 ± 0.02
CC(C(=O)O)C(C)(C)C>>CC(O)C(C)(C)C.[C-]#[O+]  4.55 ± 0.02  1.05 ± 0.02
CC(C(=O)O)C1CCC1>>CC(O)C1CCC1.[C-]#[O+]  4.60 ± 0.02  1.09 ± 0.02
CC(C)C(CB(O)O)C(=O)O>>CC(C)C(O)CB(O)O.[C-]#[O+]  4.61 ± 0.04  1.02 ± 0.03
CC(C)C(=O)O>>CC(C)O.[C-]#[O+]  4.68 ± 0.01  1.07 ± 0.01
CC#CCC(COC)C(=O)O>>CC#CCC(O)COC.[C-]#[O+]  4.73 ± 0.02  1.04 ± 0.02
CCC(COC(C)=O)C(=O)O>>CCC(O)COC(C)=O.[C-]#[O+]  4.75 ± 0.02  1.12 ± 0.02
O=C(O)C(CCCl)C(F)F>>OC(CCCl)C(F)F.[C-]#[O+]  4.81 ± 0.03  1.08 ± 0.03